Computed reactions and their energies (gas phase, electronic energies; products apart)

product, reaction energy (kcal/mol)

**C/C=C1/CCCC(O)O1**
CCC(=O)CCCC=O	-3.9 ± 0.4
C/C=C(\O)CCCC=O	7.9 ± 0.4
CCC(=O)CC/C=C/O	5.7 ± 0.4
CCC(=O)CC/C=C\O	0.6 ± 0.4
C[C@@H]1C(=O)CCC[C@@H]1O	-14.2 ± 0.4
C/C=C1/CCC=CO1.O	16.9 ± 0.4
C/C=C(\O)CC/C=C\O	16.9 ± 0.4
C/C=C(/CCC)OC=O	0.8 ± 0.4

---

**C/N=C\C(=O)C(C)=C=O**
C[N+]#CC(=O)/C(C)=C/[O-]	22.8 ± 0.6
C=N/C=C(\O)C(C)=C=O	5.3 ± 0.6
CC1(C=O)CN=CC1=O	-17.6 ± 0.6
C=N/C=C1/OC(=O)C1C	-1.3 ± 0.6
C=NC=C=O.CC=C=O	34.2 ± 0.6
C=N[C@H]1C(=O)[C@H](C)C1=O	7.8 ± 0.6
CN=C1C(=O)C(C)C1=O	5.6 ± 0.6
CN=C=C(O)C(C)=C=O	27.0 ± 0.6

---

**O=C1CC12N=CCO2**
C=C1N=CCO1.[C-]#[O+]	-30.2 ± 0.6
C=C1N=CCOC1=O	-42.3 ± 0.6
CC(=O)c1ncco1	-53.2 ± 0.6
O=C1C=C1/N=C\CO	9.7 ± 0.6
O=CC/N=C1/CC1=O	15.0 ± 0.6

---

**C[C@@]1(O)O[C@H](Br)[C@@H](N=N)CS1**
Br.CC1(O)OC=CCS1.N#N	-37.8 ± 0.8
CC(=O)O[C@H](Br)[C@H](CS)N=N	-6.3 ± 0.8
CC(=O)SC[C@H](N=N)[C@H](O)Br	-6.6 ± 0.8
C[C@@]1(O)O[C@H](Br)C(=[N+]=[N-])CS1.[H][H]	28.3 ± 0.8
C[C@@]1(O)O[C@H](Br)CCS1.N#N	-56.0 ± 0.8
C=C1O[C@H](Br)[C@@H](N=N)CS1.O	20.6 ± 0.8